Isomers, calculated energies in kJ/mol (gas phase, no zero-point energy; best shapes found)

O=C/C=C\C=C\c1ccco1 < O=CC=C=CCc1ccco1 < O=CCC1=CC1c1ccco1
0, 74 ± 2, 161 ± 2

---

C=NC1=C(C)C(Br)=CC1 < C=NC1=CCC(Br)=C1C < C=C1C(Br)=CC/C1=N/C < C=NC1C=CC(Br)=C1C < CC1=C(Br)CCC12C=N2 < CC12CN=C1CC=C2Br < CC1=C(Br)C2CN=C1C2
0, 4 ± 3, 12 ± 3, 31 ± 3, 79 ± 3, 90 ± 3, 255 ± 3

---

[SiH3]/C=C\C=C\Br < C=C/C([SiH3])=C/Br < [SiH3]CC=C=CBr
0, 2 ± 2, 60 ± 2

---

C=C/C=C\c1ccccc1 < CC=C=Cc1ccccc1 < C/C=C1/C=C2C=CC=CC21 < C/C=C1\C=C2C=CC1C=C2
0, 46 ± 2, 177 ± 2, 364 ± 2

---

C[C@@H]1C=C(Cl)[C@H](N)C1 < C[C@H]1CC=C(Cl)[C@H]1N < C[C@H]1C[C@H]2N[C@@]2(Cl)C1 < CC(C)/C=C(/Cl)C=N < CC(/C=C/Cl)CC=N
0, 5 ± 2, 49 ± 2, 50 ± 2, 68 ± 2

---

C[C@@H]1CN[C@@H](Cl)C1=O < C[C@@H]1CN[C@H]1C(=O)Cl < CC1CN/C1=C(/O)Cl
0, 65 ± 2, 144 ± 2

---

O=C1CC/C(=C\C2CC2)N1 < O=C1CC=C(CC2CC2)N1 < CC/C=C/C#CCC(N)=O < NC1C=C/C(=C/C2CC2)O1 < NC(=O)CC=C=CC1CC1 < N=C(O)CC=C=CC1CC1
0, 3 ± 3, 72 ± 3, 103 ± 3, 119 ± 3, 167 ± 3

---

CC(=O)OC=C=CCC(F)(F)F < C#CC(CC(F)(F)F)OC(C)=O < C=C(O)OC=C=CCC(F)(F)F
0, 3 ± 4, 111 ± 4

---

N#CC1=CC([O-])(O)C=CC1=O ≈ N#CC1=CC([O-])=CC(O)C1=O < N#CC1=CC(=O)C=CC1([O-])O < N#CC1(O)C=C([O-])C=CC1=O
0, 0, 1 ± 3, 16 ± 3

---

O=C/C=C1/CCCCO1 < O=C/C=C1\CCCCO1 < O=C/C=C\C1CCCO1 < O=CC=C=CCCCO < O/C=C\C#CCCCO < C#C/C=C\OCCCO
0, 4 ± 2, 40 ± 2, 118 ± 2, 131 ± 2, 193 ± 2